Lowest calculated barriers found (gas phase, electronic energies; closed-shell steps only; from a machine-learned potential, ±0.6 kcal/mol)

# C#C[C@@]1(O)C=NO[C@H]1N
1. C=C=C(O)/C=N\OC=N; ΔE 7.2 kcal/mol   activation energy 49.0 kcal/mol
2. C#CC(O)(C=N)CN=O; ΔE 25.2 kcal/mol   activation energy 54.7 kcal/mol
3. C#CC(O)(C=N)/C=N\O; ΔE 11.9 kcal/mol   activation energy 60.8 kcal/mol
4. C#C[C@@]1(O)[C]NO[C@H]1N; ΔE 35.2 kcal/mol   activation energy 75.2 kcal/mol
5. C#C[C@@]12O[C@@H]1NO[C@H]2N; ΔE 21.5 kcal/mol   activation energy 78.2 kcal/mol